Calculated reactions, lowest barriers found (gas phase, no zero-point energy; products apart; closed-shell steps only; ±3 kJ/mol)

From O[C@@H]1[C@H]2NCC[C@]1(P)CO2
  OC[C@@]1(P)CCN=C[C@H]1O   activation energy 246 kJ/mol, ΔE = +40 kJ/mol
  O=C[C@@H](O)[C@]1(P)CCNC1   activation energy 281 kJ/mol, ΔE = +28 kJ/mol
  O[C-]1[C@H]2[NH2+]CC[C@]1(P)CO2   activation energy 298 kJ/mol, ΔE = +280 kJ/mol  (hydrogen shift)
  O.PC12C=C(NCC1)OC2   activation energy 389 kJ/mol, ΔE = +261 kJ/mol  (loss of water)
  O=C[C@H]1NCC[C@H](P)CO1   activation energy 394 kJ/mol, ΔE = +60 kJ/mol
  OCC1(P)CCN=COC1   activation energy 439 kJ/mol, ΔE = +60 kJ/mol
  O[C@@H]1[C@H]2NC[C@]1(CP)CO2   activation energy 452 kJ/mol, ΔE = +29 kJ/mol

---

From C#CC(F)(F)C(N)=S
  C#CC(F)(F)C(=N)S   activation energy 171 kJ/mol, ΔE = +46 kJ/mol  ([1,3] hydrogen shift)
  NC12SC=C1C2(F)F   activation energy 230 kJ/mol, ΔE = +206 kJ/mol
  C=C=C(F)F.N=C=S   activation energy 249 kJ/mol, ΔE = +76 kJ/mol
  NC1(F)SC=C=C1F   activation energy 253 kJ/mol, ΔE = +152 kJ/mol
  NC(=S)C(F)=C=CF   activation energy 265 kJ/mol, ΔE = +12 kJ/mol  ([1,3] shift of a group)
  N=C1SC=CC1(F)F   activation energy 358 kJ/mol, ΔE = -118 kJ/mol